Isomers, calculated energies in kJ/mol (gas phase, electronic energies; best shapes found; ±2 kJ/mol)

O=C/C=C\C=C\CCl < ClC[C@H]1[C@@H]2C=CO[C@@H]21 < O=C[C@@H]1[C@H]2[C@H](CCl)[C@@H]12 < O/C=C1/[C@H]2[C@H](CCl)[C@@H]12
0, 43, 115, 190

---

N=CC(Br)=C=CCl < N=C(C#CCl)CBr < C/N=C(\Br)C#CCl < ClC#CC1(Br)CN1 < ClC(Br)=C=C1CN1 < Cl[C]/C(Br)=C1/CN1
0, 16, 35, 106, 124, 247

---

CC(=O)N/C=C/C=C\N < CC(=O)NC1C/C1=C\N < CC(=O)N[C@H]1[C@@H]2[C@@H](N)[C@H]12 < C=C(O)N[C@H]1[C@@H]2[C@@H](N)[C@H]12
0, 102, 154, 257

---

FCC1=CC(Br)C1 < C[C@]1(F)[C@H]2[C@H](Br)[C@H]21 < FC[C@@H]1[C@@H]2[C@@H](Br)[C@H]12
0, 59, 68

---

N/C=C/C=C/C(N)=O < N=C[C@H]1C[C@@H]1C(N)=O < NC(=O)[C@H]1[C@@H]2[C@H](N)[C@H]12 < N=C(O)[C@H]1[C@@H]2[C@H](N)[C@H]12
0, 33, 145, 187

---

CC1=N[C@H](C)[C@H](C)CC1 < C/C=N/C(C)=C\CCC < C/C=C/CC(C)/N=C/C ≈ C/C=N\C(C)=C/CCC < C=CCCC(C)/N=C/C
0, 84, 89, 89, 102